Isomers, calculated energies in kcal/mol (gas phase, electronic energies; best shapes found; from a machine-learned potential, ±0.6 kcal/mol)

isomer,energy
C=C1C=COC(C)(N)C1,0.0
C=C1CC1COC(C)=N,35.4
CC(=N)OCC1C=C1C,46.3
CC(=N)CC1=CC1CO,49.3
C[C@]1(N)CC2=C[C@H]2CO1,49.8